Easiest reactions found, calculated (gas phase, no zero-point energy; closed-shell steps only; ±3 kJ/mol)

Start: C=C1NC(Cl)=C(CCl)C1C

| product | barrier (kJ/mol) | reaction energy (kJ/mol) | kind |
|---|---|---|---|
| C[C@H]1C(CCl)=C(Cl)N2C[C@@H]12 | 297 | 70 |  |